Computed reactions, easiest found (gas phase, electronic energies; products apart; closed-shell steps only; machine-learned potential)

Reactions of C/C(N)=N\[SiH](O)NN
* CC(=N)N[SiH](O)NN, Ea = 179 ± 2 kJ/mol, reaction energy -21 ± 2 kJ/mol
* C.NC1=N[SiH](O)NN1, Ea = 337 ± 2 kJ/mol, reaction energy +1 ± 2 kJ/mol

* * *

Reactions of O=CCC#COCP
* C=P.O=C=CCC=O, Ea = 107 ± 2 kJ/mol, reaction energy -70 ± 2 kJ/mol
* C=P.O=CCC#CO, Ea = 237 ± 2 kJ/mol, reaction energy +60 ± 2 kJ/mol
* PCOC1=C=CCO1, Ea = 237 ± 2 kJ/mol, reaction energy +31 ± 2 kJ/mol
* C=C=C(C=O)OCP, Ea = 241 ± 2 kJ/mol, reaction energy -36 ± 2 kJ/mol

* * *

Reactions of CC(C)C1=NOC1
* C=O.CC(C)C#N, Ea = 159 ± 9 kJ/mol, reaction energy -146 ± 2 kJ/mol
* C=O.CC(C)=C=N, Ea = 274 ± 2 kJ/mol, reaction energy -33 ± 2 kJ/mol

* * *

Reactions of CB1CCS/C1=N\OC(C)C
* C=CC.CB1CCSC1N=O, Ea = 274 ± 3 kJ/mol, reaction energy +186 ± 3 kJ/mol